[1,3] hydrogen shift, calculated (gas phase, electronic energies; closed-shell steps only; from a machine-learned potential)

barrier, reaction energy in kcal/mol
CC(N)(O)S>>CC([NH3+])(O)[S-]  29.3 ± 0.3  16.5 ± 0.3
C=C/C(F)=C\C=O>>C=CC(F)=C=CO  68.2 ± 0.5  25.8 ± 0.5
[O-]c1nc([NH2+]SC23CP2C3)ns1>>O=c1nc(NSC23CP2C3)[nH]s1  28.0 ± 0.8  -26.3 ± 0.8
COP(OC)OCCC(C)=O>>COP(OC)OC/C=C(\C)O  66.4 ± 0.8  11.5 ± 0.8
CO/N=C\CN[C@H]1C[C@H]1C>>CO/N=C\C[NH2+][C@H]1[CH-][C@H]1C  71.6 ± 0.7  67.7 ± 0.7
C=C(CCNC)N(N)P>>C=C([CH-]CNC)[NH+](N)P  79.9 ± 0.6  55.5 ± 0.6
CC(C)C(N)(O)CS(C)=O>>CC(C)C(N)(O)[CH-][S+](C)O  53.0 ± 0.7  30.5 ± 0.7
CC(C)C(N)(O)CC(N)=O>>CC(C)C(N)(O)CC(=N)O  48.1 ± 0.7  14.0 ± 0.7